Lowest calculated barriers found (electronic energies, gas phase; products apart; closed-shell steps only)

From COO[C@H](C)[C@H](N)O
* COOC(C)C=O.N, barrier 41.5 ± 0.6 kcal/mol, reaction energy 13.7 ± 0.6 kcal/mol  (loss of ammonia)
* COOC(C)C=N.O, barrier 58.8 ± 0.6 kcal/mol, reaction energy 15.8 ± 0.6 kcal/mol  (loss of water)
* C=CC(N)O.COO, barrier 66.1 ± 0.6 kcal/mol, reaction energy 24.9 ± 0.6 kcal/mol
* C[C@@H](OCO)[C@H](N)O, barrier 72.7 ± 2.1 kcal/mol, reaction energy -62.0 ± 0.6 kcal/mol